Retro-[2+2] cycloaddition: 6 computed examples (electronic energies, gas phase; products apart; closed-shell steps only)

barrier, reaction energy in kcal/mol
- CN1[C@@H](F)O[C@H]1P → C/N=C/F.O=CP: 52.9 ± 0.5, 5.6 ± 0.5
- CP1CC(=O)N1 → C=PC.N=C=O: 54.0 ± 0.4, 30.2 ± 0.4
- O=C=C1[C@@H](F)C[C@H]1O → C=CO.O=C=C=CF: 59.4 ± 2.1, 30.2 ± 0.6
- BrC12CCC=C1CO2 → BrC1=C=CCC1.C=O: 60.6 ± 0.7, 59.5 ± 0.6
- OC1(CCl)CCN1 → C=C(O)CCl.C=N: 61.8 ± 2.1, 20.4 ± 0.5
- C[C@H]1O[C@H](C)C1O → C/C=C\O.CC=O: 64.4 ± 0.3, 5.8 ± 0.3